Calculated relative energies of isomers, kcal/mol (electronic energies, gas phase; best shapes found; machine-learned potential, ±0.6 kcal/mol)

C=C/C(=C\N=C)SCC  0.0
C=C=C(/C=N/C)SCC  12.2
C#C/C(=C\NC)SCC  12.8
C=NC1C(C)=C1SCC  25.5

CC(=N)/C=C(\O)C(C)C  0.0
C/C(N)=C\C(=O)C(C)C  1.5
CC(=N)CC(=O)C(C)C  3.6